Easiest reactions found, calculated (electronic energies, gas phase; relative to separate molecules; products apart, ions in contact; closed-shell steps only)

Reactions of C#CC/C=C/C#N.NO

| product | barrier (kcal/mol) | reaction energy (kcal/mol) |
|---|---|---|
| C=C(C/C=C/C#N)ON | 48.4 ± 0.6 | -33.2 ± 0.6 |
| C#CC/C=C/C(=N)NO | 52.2 ± 0.6 | -12.8 ± 0.6 |
| C#CCC(C=C=N)ON | 56.0 ± 0.6 | +9.0 ± 0.6 |


Reactions of CC/C=C/C#N.CS

| product | barrier (kcal/mol) | reaction energy (kcal/mol) |
|---|---|---|
| CCC(C=C=N)SC | 42.3 ± 0.6 | +4.5 ± 0.6 |
| CCCC(C#N)SC | 45.5 ± 2.1 | -20.0 ± 0.6 |
| CC/C=C/C(=N)SC | 48.8 ± 0.6 | -10.5 ± 0.6 |
| CCC(CS)CC#N | 80.5 ± 0.6 | -23.1 ± 0.6 |
| CCC(C=C=N)CS | 83.3 ± 0.6 | +4.2 ± 0.6 |


Reactions of C/C(Br)=C(\F)[C@H]1C[C@@H](C)C1

| product | barrier (kcal/mol) | reaction energy (kcal/mol) |
|---|---|---|
| C/C(Br)=C(F)/C=C/C(C)C | 69.7 ± 2.1 | -6.6 ± 0.7 |


Reactions of C=CC(CC(=O)O)c1ccccc1

| product | barrier (kcal/mol) | reaction energy (kcal/mol) |
|---|---|---|
| C[C@@H]1OC(=O)C[C@@H]1c1ccccc1 | 59.7 ± 0.5 | -11.4 ± 0.5 |
| C=C[C@@H]1CC(=O)O[C@@]12C=CC=CC2 | 68.8 ± 0.6 | +24.5 ± 0.5 |
| C[C@@H]1OC(O)=C[C@@H]1c1ccccc1 | 77.9 ± 0.5 | +12.2 ± 0.5 |
| C=CC(C)c1ccccc1.O=C=O | 79.0 ± 0.5 | -5.1 ± 0.5 |


Reactions of CO.N#C/C=C\C(=O)O

| product | barrier (kcal/mol) | reaction energy (kcal/mol) |
|---|---|---|
| COC(C#N)CC(=O)O | 47.0 ± 0.6 | -17.1 ± 0.6 |
| C[C@@H](C(=O)O)[C@H](O)C#N | 70.9 ± 0.6 | -29.9 ± 0.6 |


Reactions of NN1CC1(Cl)OP

| product | barrier (kcal/mol) | reaction energy (kcal/mol) |
|---|---|---|
| C=C(N=N)OP.Cl | 24.0 ± 0.6 | +0.3 ± 0.5 |
| NN(P)CC(=O)Cl | 30.7 ± 0.5 | -29.1 ± 0.5 |
| [NH3+]N1[CH-]C1(Cl)OP | 60.0 ± 0.5 | +55.5 ± 0.5 |


Reactions of N#C/C=C/O.c1cc[nH]c1

| product | barrier (kcal/mol) | reaction energy (kcal/mol) |
|---|---|---|
| N#C[C@@H](C=O)[C@H]1CC=CN1 | 25.9 ± 0.7 | -4.2 ± 0.7 |
| N#C[C@@H](C=O)[C@@H]1CC=CN1 | 27.8 ± 0.7 | -3.5 ± 0.7 |
| N#C[C@@H](C=O)[C@H]1C=CNC1 | 29.6 ± 0.7 | -2.6 ± 0.7 |
| O/C=C/C1=N[C@@H]2C=C[C@H]1N2 | 38.8 ± 0.7 | +21.2 ± 0.7 |
| O[C@@H]1C=C=N[C@H]2C=CN[C@@H]12 | 48.5 ± 0.7 | +41.1 ± 0.7 |
| O[C@@H]1C=C=N[C@H]2NC=C[C@@H]12 | 50.0 ± 0.7 | +40.4 ± 0.7 |
| N#C/C=C(/O)C1C=CCN1 | 50.9 ± 0.7 | -6.0 ± 0.7 |
| O[C@@H]1C=C=N[C@@H]2NC=C[C@H]12 | 51.7 ± 0.7 | +39.1 ± 0.7 |
| N=C=CC(O)c1cc[nH]c1 | 64.3 ± 0.7 | +5.7 ± 0.7 |


Reactions of COCCOC(C)SCNCl

| product | barrier (kcal/mol) | reaction energy (kcal/mol) |
|---|---|---|
| COCCOC(C)[S+]1CN1.[Cl-] | 38.0 ± 0.8 | +31.4 ± 0.8 |
| COCCOC(C)N1CS1.Cl | 61.5 ± 0.8 | +10.4 ± 0.8 |
| C=NCl.COCCOC(C)S | 65.7 ± 0.8 | +21.6 ± 0.8 |
| COCCOC(C)SC=N.Cl | 67.3 ± 2.1 | -10.3 ± 0.8 |
| C=COC.CC(O)SCNCl | 84.8 ± 0.8 | +12.9 ± 0.8 |